Computed reactions, easiest found (gas phase, no zero-point energy; reactants and products apart; closed-shell steps only)

From C=C(Cl)C(C)NC

| product | barrier (kcal/mol) | reaction energy (kcal/mol) |
|---|---|---|
| C/C=C(/C)Cl.C=N | 55 ± 1 | +15 ± 1 |
| C=C=C(C)NC.Cl | 73 ± 1 | +28 ± 1 |
| C[C@@H]1N(C)[C@]1(C)Cl | 76 ± 2 | +8 ± 1 |
| C[C@@H]1N(C)[C@@]1(C)Cl | 77 ± 1 | +7 ± 1 |
| CNC(C)/C=C\Cl | 95 ± 1 | +3 ± 1 |
| C/C=N/C.C=CCl | 103 ± 1 | +20 ± 1 |

* * *

From CC[C@@H](C)[C@H](C=O)NC

| product | barrier (kcal/mol) | reaction energy (kcal/mol) |
|---|---|---|
| C=CCC.CN/C=C/O | 57 ± 1 | +33 ± 1 |
| C=O.CC/C(C)=C\NC | 69 ± 1 | +26 ± 1 |
| CCC(C)/C(=C\O)NC | 74 ± 1 | +8 ± 1 |

* * *

From C=C=C(C)C(O)C1=CC1

| product | barrier (kcal/mol) | reaction energy (kcal/mol) |
|---|---|---|
| CC#CCC1C/C1=C/O | 30 ± 1 | -21 ± 1 |
| C=C[C@@]1(C)[C@@H](O)C12C=C2 | 60 ± 1 | +6 ± 1 |
| C=C=CC.OC=C1C=C1 | 70 ± 2 | +33 ± 1 |

* * *

From N#CC1=C[C@@H](N)[C@H]1N

| product | barrier (kcal/mol) | reaction energy (kcal/mol) |
|---|---|---|
| N#CC(/C=C/N)=C/N | 28 ± 1 | -21 ± 1 |
| N#CC(/C=C\N)=C\N | 28 ± 1 | -22 ± 1 |
| N#C/C=C/C(N)C=N | 58 ± 1 | -9 ± 1 |
| N=C=C=CC(N)C=N | 66 ± 1 | +30 ± 1 |

* * *

From C=C(O)[C-]1C2O[S+]12.CC(=O)/C=N/N

| product | barrier (kcal/mol) | reaction energy (kcal/mol) |
|---|---|---|
| CC(O)(/C=N/N)C/C([O-])=C1\C2O[S+]12 | 13 ± 1 | -25 ± 1 |
| CC(=O)[C@@H]1CC(O)=C2SO[C@@H]2N1N | 22 ± 1 | -21 ± 1 |
| C/C(O)=C\N=N.C/C([O-])=C1\C2O[S+]12 | 23 ± 1 | -1 ± 1 |

* * *

From CCN[C@@H](C)[C@H]1C=NC1(C)C

| product | barrier (kcal/mol) | reaction energy (kcal/mol) |
|---|---|---|
| C.C=C1N=C[C@@H]1[C@H](C)NCC | 91 ± 2 | +23 ± 1 |
| C.CCN/C=C1\C=NC1(C)C | 102 ± 1 | +14 ± 1 |

* * *

From CC1(Br)CN/C1=C\O

| product | barrier (kcal/mol) | reaction energy (kcal/mol) |
|---|---|---|
| C[C@@]1(Br)C[C@H](O)C1=N | 46 ± 2 | -11 ± 1 |

* * *

From NC(Cl)(C=O)OC[SiH3]

| product | barrier (kcal/mol) | reaction energy (kcal/mol) |
|---|---|---|
| Cl.N=C(C=O)OC[SiH3] | 19 ± 1 | +8 ± 1 |
| N/C(Cl)=C\O.O=C[SiH3] | 53 ± 1 | +23 ± 1 |
| N=C(Cl)C=O.OC[SiH3] | 65 ± 1 | +19 ± 1 |